[1,2] shift of a group, calculated (electronic energies, gas phase; closed-shell steps only)

(barrier, reaction energy; kcal/mol)
NC1(O)CCC1=S>>[NH2+]=C(O)C1([S-])CC1  26.0 ± 0.5  10.5 ± 0.5
PC1=C=NC=[NH+][N-]1>>PC1=C=NNC=N1  35.3 ± 0.5  -4.8 ± 0.5
C[Si](C)(C)C1CN1>>C[Si](C)(C)[NH+]1[CH-]C1  36.8 ± 0.5  36.2 ± 0.5
CCC(=O)ON>>CCC(=O)[NH2+][O-]  40.8 ± 0.4  33.8 ± 0.4
O=[N+]([O-])C1CN1>>O=NOC1CN1  66.5 ± 0.4  2.8 ± 0.4
C[C@H]1O[C@@H]2N[C@@]1(Br)SC2=O>>CC1OC2N[C-]1[S+](Br)C2=O  70.5 ± 2.1  60.1 ± 2.1